CSC(=O)CC(C)C with 6 partners: lowest calculated barriers found (electronic energies, gas phase; reactants and products apart; closed-shell steps only; machine-learned potential, ±0.8 kcal/mol)

| partner | products | barrier (kcal/mol) | reaction energy (kcal/mol) |
|---|---|---|---|
| ammonia | CC(C)CC(N)=O.CS | 36.5 | -1.3 |
| methanethiol | CSC(O)(CC(C)C)SC | 42.6 | 1.6 |
| imidazole | CSC(O)(CC(C)C)n1ccnc1 | 47.4 | 2.5 |
| phosphine | CSC(O)(P)CC(C)C | 52.9 | 2.5 |
| boron trifluoride | CC(C)C(=O)C[S+](C)[B-](F)(F)F | 82.0 | 1.4 |
| acetic acid | CC(C)C.CSC(=O)OC(C)=O | 83.8 | 8.4 |